Calculated reactions, lowest barriers found (gas phase, no zero-point energy; reactants and products apart; closed-shell steps only; machine-learned potential)

reaction, reaction energy, barrier (kcal/mol)
C/C(=C/F)CS.C=CC1=CCN1>>C[C@@]1(CS)CC=C2NC[C@@H]2[C@@H]1F  -44.6 ± 0.8  25.3 ± 0.8
C/C(=C/F)CS.C=CC1=CCN1>>C[C@@]1(CS)[C@H](F)CC=C2NC[C@H]21  -46.5 ± 0.8  26.0 ± 0.8
C/C(=C/F)CS.C=CC1=CCN1>>C[C@@]1(CS)[C@@H]2CNC2=CC[C@@H]1F  -45.4 ± 0.8  26.7 ± 0.8
CCC[C@@H]1NC[C@@H]1O>>CC/C=C/C(O)CN  -10.9 ± 0.6  67.8 ± 0.6
CCC[C@@H]1NC[C@@H]1O>>CCCC(C=O)NC  -11.3 ± 0.6  79.1 ± 0.6
CCC[C@@H]1NC[C@@H]1O>>CCCCNCC=O  -11.3 ± 0.6  79.2 ± 0.6
CO/C(Cl)=C/CS>>C=CC(S)(Cl)OC  0.7 ± 0.5  47.8 ± 0.6
CO/C(Cl)=C/CS>>C/[O+]=C(\Cl)CC[S-]  43.1 ± 2.1  53.4 ± 2.1
CO/C(Cl)=C/CS>>CO[C@@H](Cl)[C@@H]1CS1  -5.7 ± 0.5  62.2 ± 2.1
CO/C(Cl)=C/CS>>CC(CS)C(=O)Cl  -31.5 ± 0.5  71.0 ± 2.1
CO/C(Cl)=C/CS>>CO/C=C1/CS1.Cl  23.4 ± 0.5  73.5 ± 0.5
CO/C(Cl)=C/CS>>CO/C=C(\Cl)CS  1.1 ± 0.5  86.3 ± 0.5